Computed barriers and reaction energies (electronic energies, gas phase; reactants and products apart; closed-shell steps only; machine-learned potential)

NN[C@@:1]([C@@H](O)OO)([NH2:2])[F:3] → NN[C:1](C(O)OO)=[NH:2].[FH:3] (loss of hydrogen fluoride): broken C1–F3, N2–H4; formed F3–H4; Ea = 121 ± 3 kJ/mol   ΔE 36 ± 3 kJ/mol

NN[C@@](N)(F)[C@@H:1]([OH:2])[O:3]O → NNC(N)(F)[CH:1]=[O:2].O[OH:3] (fragmentation): broken C1–O3, O2–H4; formed O3–H4; Ea = 224 ± 3 kJ/mol   ΔE 83 ± 3 kJ/mol


C[C@H]1CC(N(C)N)=[CH:1][C@@H:2]1[NH2:3] → CC(CC(N(C)N)=[CH2:1])[CH:2]=[NH:3] (rearrangement): broken C1–C2, N3–H4; formed C1–H4; Ea = 311 ± 3 kJ/mol   ΔE 61 ± 3 kJ/mol

C[C@H]1CC(N(C)[NH2:1])=[CH:2][C@@H]1N → C[C@H]1C/C(=[N+](/C)[NH-:1])[CH2:2][C@@H]1N ([1,4] hydrogen shift): broken N1–H3; formed C2–H3; Ea = 315 ± 3 kJ/mol   ΔE 49 ± 3 kJ/mol

C[C@H]1CC(N(C)N)=[CH:1][C@@H]1[NH2:2] → C[C@H]1CC(N(C)N)=[C-:1][C@@H]1[NH3+:2] ([1,3] hydrogen shift): broken C1–H3; formed N2–H3; Ea = 318 ± 3 kJ/mol   ΔE 288 ± 3 kJ/mol

C[C@H]1C[C:1](N(C)N)=[CH:2][C@@H:3]1N → C[C@H]1C[C@:1]2(N(C)N)[CH2:2][C@:3]12N (rearrangement): broken C3–H4; formed C1–C3, C2–H4; Ea = 332 ± 9 kJ/mol   ΔE 125 ± 3 kJ/mol

CN(N)C1=C[C@H:2]([NH2:3])[C@@H:1](C)C1 → CN(N)/C(=C/[CH:2]=[NH:3])C[CH2:1]C (rearrangement): broken C1–C2, N3–H4; formed C1–H4; Ea = 424 ± 3 kJ/mol   ΔE 44 ± 3 kJ/mol


O=C1C[N:2]([CH3:1])[O:4]C(=[O:3])O1 → O=C(C[N:2]=[CH2:1])OC([OH:3])=[O:4] (rearrangement): broken C1–H5, N2–O4; formed O3–H5; Ea = 191 ± 3 kJ/mol   ΔE -111 ± 3 kJ/mol

C[N:1]1[CH2:2]C(=O)OC(=[O:3])[O:4]1 → C/[N:1]=[CH:2]/C(=O)OC([OH:3])=[O:4] (rearrangement): broken N1–O4, C2–H5; formed O3–H5; Ea = 257 ± 3 kJ/mol   ΔE -118 ± 3 kJ/mol

CN1OC(=O)[O:3][C:2](=O)[CH2:1]1 → CN(OC(=O)[OH:3])[CH:1]=[C:2]=O (rearrangement): broken C1–H4, C2–O3; formed O3–H4; Ea = 277 ± 3 kJ/mol   ΔE 93 ± 3 kJ/mol

CN1OC(=O)OC(=[O:2])[CH2:1]1 → CN1OC(=O)OC([OH:2])=[CH:1]1 ([1,3] hydrogen shift): broken C1–H3; formed O2–H3; Ea = 305 ± 3 kJ/mol   ΔE 89 ± 3 kJ/mol


C[C@H:1]1[C@@H](CSS)[C@H:2]1[SH:3] → C[CH2:1]C(CSS)[CH:2]=[S:3] (rearrangement): broken C1–C2, S3–H4; formed C1–H4; Ea = 233 ± 2 kJ/mol   ΔE -31 ± 2 kJ/mol

C[C@@H]1[C@H:1]([SH:2])[C@@H:3]1CSS → CC([CH:1]=[S:2])[CH2:3]CSS (rearrangement): broken C1–C3, S2–H4; formed C3–H4; Ea = 235 ± 2 kJ/mol   ΔE -34 ± 2 kJ/mol

C[C@@H]1[C@H](S)[C@@H]1[CH2:1][S:2][SH:3] → C[C@@H]1[C@H](S)[C@@H]1[CH:1]=[S:2].[SH2:3] (loss of hydrogen sulfide): broken C1–H4, S2–S3; formed S3–H4; Ea = 300 ± 2 kJ/mol   ΔE 93 ± 2 kJ/mol


NON[C:1]#C[O:2][CH:3]1N=[CH:4]1 → NON[C:1](=C=[O:2])[CH:4]1N=[CH:3]1 ([3,3] sigmatropic shift): broken O2–C3; formed C1–C4; Ea = 72 ± 3 kJ/mol   ΔE -174 ± 3 kJ/mol

NON[C:1]#C[O:2][CH:3]1C=[N:4]1 → NON[C:1](=C=[O:2])[N:4]1C=[CH:3]1 ([3,3] sigmatropic shift): broken O2–C3; formed C1–N4; Ea = 118 ± 3 kJ/mol   ΔE 1 ± 3 kJ/mol


C(N=[NH:3])=[CH2:2].C[NH:1]N(S)CN → C[N:1](N(S)CN)[CH2:2]/C=N\[NH2:3] (addition): broken N1–H4; formed N1–C2, H4–N3; Ea = 96 ± 3 kJ/mol   ΔE -93 ± 3 kJ/mol

CNN(CN)[SH:1].N=N[CH:3]=[CH2:2] → CNN(CN)[S:1][CH2:2][CH2:3]N=N (addition): broken S1–H4; formed S1–C2, H4–C3; Ea = 168 ± 3 kJ/mol   ΔE -76 ± 3 kJ/mol

C(N=[NH:3])=[CH2:2].CNN(S)[CH2:1]N → CNN(S)[CH:1](N)[CH2:2]/C=N\[NH2:3] (addition): broken C1–H4; formed C1–C2, H4–N3; Ea = 179 ± 9 kJ/mol   ΔE -118 ± 3 kJ/mol


C=C(C)[N:1](/C(O)=C\[NH:3]S)[SH:2] → C=C(C)/[N:1]=C(O)/C=[N:3]/S.[SH2:2] (loss of hydrogen sulfide): broken N1–S2, N3–H4; formed S2–H4; Ea = 125 ± 9 kJ/mol   ΔE -46 ± 3 kJ/mol

CC(=[CH2:1])[N:2](S)/[C:3](=C\NS)[OH:4] → CC([CH3:1])=[N:2]S.SNC=[C:3]=[O:4] (fragmentation): broken N2–C3, O4–H5; formed C1–H5; Ea = 129 ± 3 kJ/mol   ΔE 51 ± 3 kJ/mol

C[C:2](=[CH2:1])[N:3](S)/C(O)=[CH:4]\NS → C[C:2]#[CH:1].O/C(=[N:3]\S)[CH2:4]NS (fragmentation): broken C1–H5, C2–N3; formed C4–H5; Ea = 258 ± 3 kJ/mol   ΔE 82 ± 3 kJ/mol


C(=C1\CCC1=[O:1])/[PH2:2] → C(C1=C([OH:1])CC1)=[PH:2] ([1,5] hydrogen shift): broken P2–H3; formed O1–H3; Ea = 98 ± 2 kJ/mol   ΔE 27 ± 2 kJ/mol

C1C/C(=[CH:2]/[PH2:3])C1=[O:1] → C1CC2=C1[O:1][PH:3][CH2:2]2 (rearrangement): broken P3–H4; formed O1–P3, C2–H4; Ea = 206 ± 2 kJ/mol   ΔE -3 ± 2 kJ/mol